Isomers by computed energy, kcal/mol (gas phase, electronic energies; best shapes found; machine-learned potential, ±0.5 kcal/mol)

| isomer | energy |
|---|---|
| C=C1OC(N)CC1=O | 0.0 |
| C=C(OC=N)C(C)=O | 11.8 |
| C=C1OC(N)OC1=C | 12.3 |
| C=C=C(O)CNC=O | 20.6 |
| C=C(O)C(=C)OC=N | 21.7 |
| N=COC1=C(O)CC1 | 23.0 |

---

| isomer | energy |
|---|---|
| N#C/C=C\C=S | 0.0 |
| N#C/C=C/C=S | 0.1 |
| N#C[C@@]12C[C@H]1S2 | 27.4 |
| N#C[C@@H]1[C@H]2S[C@@H]12 | 28.9 |

---

| isomer | energy |
|---|---|
| OC/C=C\C=N\C1CCC1 | 0.0 |
| C(/CC1CO1)=N\C1CCC1 | 13.1 |
| C(=C/C1CO1)/NC1CCC1 | 15.0 |
| OCC=C=CNC1CCC1 | 21.2 |

---

| isomer | energy |
|---|---|
| N=C/C=C\C(=O)O | 0.0 |
| N=C1CC=C(O)O1 | 6.9 |
| NC=C=CC(=O)O | 16.7 |
| O=C(O)C1C=CN1 | 22.0 |
| O[C@@]12NC=C[C@@H]1O2 | 28.1 |
| N=C=CC=C(O)O | 29.9 |